Computed reactions, easiest found (gas phase, electronic energies; reactants and products apart)

C/N=C(\C=O)N(C)N
- C=N/C(=C\O)N(C)N: barrier 41 ± 1 kcal/mol, ΔE = 8 ± 1 kcal/mol
- C=N/C(C=O)=N/C.N: barrier 65 ± 1 kcal/mol, ΔE = -4 ± 1 kcal/mol

* * *

COO/C(OC(C)O)=C(\O)F
- CO[C@@](O)(F)C(=O)O[C@@H](C)O: barrier 1 ± 1 kcal/mol, ΔE = -96 ± 1 kcal/mol

* * *

C#C[C@@]1(O)C[C@H]1N
- C=C=C(O)CC=N: barrier 30 ± 1 kcal/mol, ΔE = -16 ± 1 kcal/mol
- C#CC(C)(O)C=N: barrier 59 ± 2 kcal/mol, ΔE = -15 ± 1 kcal/mol
- C#CC(=O)CCN: barrier 74 ± 1 kcal/mol, ΔE = -20 ± 1 kcal/mol
- C=C1N[C@@H]2C[C@]12O: barrier 80 ± 1 kcal/mol, ΔE = -5 ± 1 kcal/mol
- C=C1O[C@@]12C[C@H]2N: barrier 83 ± 1 kcal/mol, ΔE = 12 ± 1 kcal/mol
- C#CC1=C(N)C1.O: barrier 86 ± 1 kcal/mol, ΔE = 26 ± 1 kcal/mol

* * *

C=C(F)C#CF.CCC(=O)NC
- CCC1(NC)CC(F)=C=C(F)O1: barrier 28 ± 1 kcal/mol, ΔE = -11 ± 1 kcal/mol
- C/C=C(/NC)OCC(F)C#CF: barrier 57 ± 1 kcal/mol, ΔE = 14 ± 1 kcal/mol
- CNC(=O)CCC(F)=C=C(C)F: barrier 61 ± 1 kcal/mol, ΔE = -45 ± 1 kcal/mol
- CC/C(=N/C)OCC(F)C#CF: barrier 63 ± 1 kcal/mol, ΔE = 7 ± 1 kcal/mol

* * *

C[C@@]1(N)O[C@H]1N
- CC(=N)C(N)O: barrier 26 ± 1 kcal/mol, ΔE = -14 ± 1 kcal/mol
- CC(N)(N)C=O: barrier 31 ± 1 kcal/mol, ΔE = -12 ± 1 kcal/mol
- CC(N)(O)C=N: barrier 31 ± 1 kcal/mol, ΔE = -13 ± 1 kcal/mol
- CC(=O)C(N)N: barrier 34 ± 1 kcal/mol, ΔE = -16 ± 1 kcal/mol
- C=C(N)C(N)O: barrier 39 ± 1 kcal/mol, ΔE = -8 ± 1 kcal/mol

* * *

CN/C(=C\Cl)C(C)(Cl)ON
- C=C(ON)/C(=C/Cl)NC.Cl: barrier 38 ± 1 kcal/mol, ΔE = 16 ± 1 kcal/mol